Calculated reactions (gas phase, electronic energies; relative to separate molecules; closed-shell steps only; ±1.7 kJ/mol)

# NN.O=CCO
1. NNC(=O)CO.[H][H]; barrier 226 kJ/mol

# NN.OCCl
1. N[NH2+]CO.[Cl-]; barrier 135 kJ/mol

# CC(=O)CCO.NN
1. CC(O)(CCO)NN; barrier 139 kJ/mol

# CO.NN
1. CNN.O; barrier 316 kJ/mol